Calculated reaction energies (gas phase, electronic energies; relative to separate molecules; machine-learned potential, ±0.7 kcal/mol)

C=CC(=C)C.N#CCCN
1. CC1=CCC(CCN)=NC1; ΔE = -21.4 kcal/mol  ([4+2] cycloaddition)
2. C=CC(=C)CC(=N)CCN; ΔE = -5.3 kcal/mol  (addition)
3. C=C(C)[C@H](C)[C@H](N)CC#N; ΔE = -21.9 kcal/mol  (addition)
4. C=CC(C)CN=C=CCN; ΔE = +12.8 kcal/mol  (addition)
5. C/C=C(/C)CC(C#N)CN; ΔE = -22.2 kcal/mol  (addition)
6. C=C(C)CCNCCC#N; ΔE = -13.0 kcal/mol  (addition)
7. C=C(C)C(C)NCCC#N; ΔE = -15.5 kcal/mol  (addition)
8. C=C=C(C)C/N=C/CCN; ΔE = +16.2 kcal/mol  (addition)

---

N#CCCF.c1ccncc1
1. FCCC1=N[C@H]2C=C[C@@H]1C=N2; ΔE = +15.6 kcal/mol  ([4+2] cycloaddition)
2. FCCC1=N[C@H]2C=C[C@@H]1N=C2; ΔE = +15.9 kcal/mol  ([4+2] cycloaddition)
3. FCCC1=NC2C=CN1C=C2; ΔE = +37.4 kcal/mol  ([4+2] cycloaddition)
4. FCC=C=NC1C=CC=NC1; ΔE = +39.8 kcal/mol  (addition)
5. FCC=C=NC1C=NC=CC1; ΔE = +39.9 kcal/mol  (addition)
6. N#C[C@H](CF)[C@H]1C=CCC=N1; ΔE = +7.6 kcal/mol  (addition)
7. N#CC[C@H](F)[C@@H]1C=CCC=N1; ΔE = +5.6 kcal/mol  (addition)
8. N#CC[C@H](F)[C@H]1C=CCN=C1; ΔE = +8.4 kcal/mol  (addition)